Calculated reaction energies (gas phase, electronic energies; products apart; ±0.6 kcal/mol)

C/C(=N/P)C1CC1
  C/C(=[NH+]/[PH-])C1CC1   reaction energy 14.7 kcal/mol  ([1,2] hydrogen shift)
  CC/C=C(\C)N=P   reaction energy -2.6 kcal/mol
  C=C(NP)C1CC1   reaction energy 1.8 kcal/mol  ([1,3] hydrogen shift)
  CC(N=P)C1CC1   reaction energy 8.9 kcal/mol  ([1,3] hydrogen shift)
  C=C(C)/C(C)=N\P   reaction energy -6.5 kcal/mol
C[C@@H]1CC([C@@H](N)O)=N1
  C=C(/N=C/C)C(N)O   reaction energy -3.3 kcal/mol  (ring opening)
  CC1CC(C=O)=N1.N   reaction energy 13.5 kcal/mol  (loss of ammonia)
  CC1CC(C=N)=N1.O   reaction energy 13.3 kcal/mol  (loss of water)
  C[C@@H]1C[C@@]2(N1)N[C@H]2O   reaction energy 21.5 kcal/mol
CCC#CC(=O)C([SiH3])=C(C)C
  CC/C=C1\[SiH2]C(=C(C)C)C1=O   reaction energy -25.5 kcal/mol
  CC(C)=C([SiH3])C(O)=C=C1CC1   reaction energy 29.0 kcal/mol